Lowest calculated barriers found (gas phase, electronic energies; reactants and products apart; from a machine-learned potential)

CCC(N)ON(C)C=O
- C/[N+]([O-])=C/O.CCC=N: activation energy 26.2 ± 0.6 kcal/mol, ΔE = 26.0 ± 0.6 kcal/mol
- CC[C@@H]1N[C@H](O)N(C)O1: activation energy 47.2 ± 0.8 kcal/mol, ΔE = 5.7 ± 0.6 kcal/mol
- C/C=C\N.CN(O)C=O: activation energy 53.5 ± 0.7 kcal/mol, ΔE = 17.8 ± 0.6 kcal/mol
- C/N=C\O.CCC(N)=O: activation energy 55.8 ± 0.6 kcal/mol, ΔE = -31.2 ± 0.6 kcal/mol
- C=NC=O.CCC(N)O: activation energy 66.7 ± 0.6 kcal/mol, ΔE = -7.7 ± 0.6 kcal/mol


CC1=C(P)C1C.[C-]#[N+]CC=N
- C#N.C=CNPC1=C(C)C1C: activation energy 50.7 ± 0.8 kcal/mol, ΔE = -25.5 ± 0.8 kcal/mol
- C=CN.CC1=C(PC#N)C1C: activation energy 54.2 ± 2.2 kcal/mol, ΔE = -25.8 ± 0.8 kcal/mol


N/C=C1\C(=S)PC1Cl
- N=CC1=C(S)PC1Cl: activation energy 14.4 ± 0.6 kcal/mol, ΔE = 10.4 ± 0.6 kcal/mol  ([1,5] hydrogen shift)
- Cl.N/C=C1/C=PC1=S: activation energy 41.4 ± 0.7 kcal/mol, ΔE = 19.6 ± 0.6 kcal/mol  (loss of hydrogen chloride)
- N/C=C1\C(S)=PC1Cl: activation energy 50.7 ± 0.6 kcal/mol, ΔE = 7.2 ± 0.6 kcal/mol
- [NH2+]=C[C@@H]1C([S-])=P[C@H]1Cl: activation energy 58.3 ± 0.6 kcal/mol, ΔE = 21.4 ± 0.6 kcal/mol  (hydrogen shift)